Isomers by computed energy, kcal/mol (electronic energies, gas phase; best shapes found)

C=CCC(=C=O)CC < C=CCOC#CCC < C=C/C=[O+]\[C-]=C\CC
0.0, 38.6 ± 0.3, 70.0 ± 2.0

CC1=CNCP1CO < C=P1(O)CNC=C1C < CC12CNCP1CO2 < C=[NH+][CH-]/C(C)=P/CO
0.0, 0.3 ± 0.6, 9.9 ± 0.6, 41.2 ± 0.6

C/C(Br)=N/C1CCN=N1 < N=C(Br)CN1CCC=N1 < BrC1=NC2CCN(C1)N2 < C=C(Br)NC1CCN=N1
0.0, 0.8 ± 0.6, 2.2 ± 0.6, 10.6 ± 0.6

C[C@@H]1N[C@@H]1C(=O)Cl < O=C(Cl)CC1CN1 < O[C@]1(Cl)C[C@@H]2N[C@@H]21
0.0, 2.7 ± 0.5, 23.3 ± 0.5